Isomers, calculated energies in eV (electronic energies, gas phase; best shapes found; from a machine-learned potential)

CC(=O)OCC(Br)N(C)C < CC(=O)OC(CBr)N(C)C < CC(=O)CN(C)C(Br)CO < C=C(O)OCC(Br)N(C)C
0.00, 0.13 ± 0.03, 0.49 ± 0.03, 1.11 ± 0.03

O=CCC(Br)c1cccs1 < O/C=C/C(Br)c1cccs1 < O=CC/C(Br)=C1/C=CCS1 < O=C1C[C@@H](Br)[C@]12C=CCS2 < C=COC1C=CS/C1=C\Br < C=COC1C=CS/C1=C/Br < [O-]/C=C\[C@@H](Br)[C@H]1C=CC=[S+]1
0.00, 0.33 ± 0.03, 0.62 ± 0.03, 0.86 ± 0.03, 1.62 ± 0.03, 1.65 ± 0.03, 3.02 ± 0.09

C1N=C2CCC([SiH2]2)S1 < C=NC1([SiH3])CCC1=S < C=NC1([SiH3])CC(=S)C1 < C/N=C(\[SiH3])CC=C=S ≈ [SiH3]C12CC=C1SCN2 < C=NC1([SiH3])CC=C1S
0.00, 0.37 ± 0.02, 0.49 ± 0.03, 0.50 ± 0.02, 0.50 ± 0.02, 0.71 ± 0.03

OC/C=C1\CNCC1CCl < ClC/C=C1\CCOCNC1 < C=NC/C(=C/CCl)CCO < CN1CC1(/C=C/Cl)CCO
0.00, 0.13 ± 0.03, 0.51 ± 0.03, 1.06 ± 0.03